Addition, calculated (gas phase, electronic energies; relative to separate molecules; ±0.7 kcal/mol)

(barrier, reaction energy; kcal/mol)
C/C=N/CO.NC(O)C1=CNO1 → C[C@@H](/N=C\O)[C@]1([C@@H](N)O)CNO1: 34.8, -42.8
CSC(=O)CS(C)=O.N → CSC(N)(O)CS(C)=O: 30.9, -0.5
CSCC(=O)SC.F → CSCC(O)(F)SC: 34.5, 2.2
CSC(=O)CC=O.[SiH4] → CSC(CC=O)O[SiH3]: 41.0, -29.6
C=CO.CSC(=O)CC(N)=O → CSC(=O)CC(=N)OC(C)O: 38.7, -11.2
CSC(=O)Cc1ccco1.F → CSC(=O)CC1(F)C=CCO1: 47.2, -0.9